Calculated start, saddle point and product (gas phase, no zero-point energy; ±0.5 kcal/mol)

C/C=N\COCC → C=NCC.CC=O (loss of acetaldehyde)

18
reactant, positions in Å
C 0.774 3.036 -0.268
C 0.039 2.175 0.717
N -0.314 0.962 0.594
C 0.003 0.263 -0.638
O -0.617 -0.987 -0.686
C -0.131 -1.882 0.300
C -0.809 -3.213 0.090
H 1.695 3.406 0.183
H 1.025 2.513 -1.185
H 0.170 3.909 -0.516
H -0.226 2.657 1.657
H -0.366 0.805 -1.509
H 1.092 0.145 -0.719
H 0.958 -1.976 0.195
H -0.339 -1.482 1.295
H -0.621 -3.577 -0.918
H -1.884 -3.113 0.225
H -0.434 -3.946 0.802

18
transition state, 47.0 kcal/mol above the reactant
C 1.227 1.651 0.333
C -0.143 1.090 0.677
N -1.220 1.127 -0.135
C -0.942 0.879 -1.408
O -0.414 -0.889 -1.355
C 0.184 -1.256 -0.266
C -0.516 -2.288 0.589
H 1.940 1.373 1.106
H 1.605 1.291 -0.620
H 1.170 2.738 0.295
H -0.395 1.180 1.731
H -1.784 0.766 -2.075
H -0.022 1.214 -1.877
H 1.279 -1.326 -0.316
H 0.132 -0.222 0.563
H -0.578 -3.229 0.045
H -1.529 -1.950 0.806
H 0.021 -2.457 1.523

18
product, 4.6 kcal/mol relative to the reactant
C 1.369 1.730 0.370
C 0.405 0.968 1.262
N -0.952 0.737 0.779
C -1.290 1.193 -0.355
O 0.807 -1.110 -1.659
C 0.424 -1.853 -0.786
C -0.978 -2.352 -0.652
H 2.336 1.798 0.868
H 1.518 1.224 -0.583
H 1.023 2.745 0.176
H 0.299 1.473 2.224
H -2.302 1.009 -0.700
H -0.630 1.753 -1.016
H 1.129 -2.196 -0.007
H 0.815 -0.018 1.494
H -0.979 -3.434 -0.524
H -1.569 -2.068 -1.519
H -1.413 -1.907 0.247

Bond lengths, start to saddle to product (Å; atoms in order): C4-O5 1.40, 1.85, 3.38; C6-H15 1.09, 1.33, 2.95; C2-H15 3.72, 1.35, 1.09